Calculated reactions, lowest barriers found (gas phase, no zero-point energy; relative to separate molecules; products apart, ions in contact; closed-shell steps only; machine-learned potential)

Reactant: NC#C/C(=C\N)CO
Product: N=CC(=C=CN)CO
Reaction energy: -2.8 ± 0.6 kcal/mol
Barrier: 39.8 ± 0.6 kcal/mol

Reactant: N#CCN.[SiH4]
Product: N#CCN[SiH3].[H][H]
Reaction energy: -4.9 ± 0.4 kcal/mol
Barrier: 47.5 ± 0.3 kcal/mol

Reactant: N#CCN.[SiH4]
Product: NC/C=N/[SiH3]
Reaction energy: -20.6 ± 0.3 kcal/mol
Barrier: 50.6 ± 0.3 kcal/mol

Reactant: CCC(F)(Cl)COC
Product: C/C=C(\F)COC.Cl
Reaction energy: +20.4 ± 0.6 kcal/mol
Barrier: 54.6 ± 0.6 kcal/mol

Reactant: CCC(F)(Cl)COC
Product: CC/C(F)=C\OC.Cl
Reaction energy: +21.5 ± 0.6 kcal/mol
Barrier: 55.8 ± 0.6 kcal/mol

Reactant: CCC(F)(Cl)COC
Product: CCC(F)(CCl)OC
Reaction energy: -6.8 ± 0.6 kcal/mol
Barrier: 59.4 ± 0.6 kcal/mol

Reactant: CCC(F)(Cl)COC
Product: C/C=C(\Cl)COC.F
Reaction energy: +15.2 ± 0.6 kcal/mol
Barrier: 67.2 ± 0.6 kcal/mol

Reactant: CCC(F)(Cl)COC
Product: CC/C(Cl)=C\OC.F
Reaction energy: +14.8 ± 0.6 kcal/mol
Barrier: 68.0 ± 0.6 kcal/mol

Reactant: CCC(F)(Cl)COC
Product: COCC(C)(F)CCl
Reaction energy: -0.2 ± 0.6 kcal/mol
Barrier: 79.2 ± 0.6 kcal/mol

Reactant: B.NCCc1ccccc1
Product: BC1C=C(CCN)C=CC1
Reaction energy: +2.8 ± 0.7 kcal/mol
Barrier: 12.6 ± 0.7 kcal/mol

Reactant: B.NCCc1ccccc1
Product: BC1C=CCC=C1CCN
Reaction energy: +0.6 ± 0.7 kcal/mol
Barrier: 37.6 ± 0.8 kcal/mol

Reactant: B.NCCc1ccccc1
Product: BC1C=CCC(CCN)=C1
Reaction energy: +0.3 ± 0.7 kcal/mol
Barrier: 38.9 ± 0.8 kcal/mol

Reactant: B.NCCc1ccccc1
Product: BC1(CCN)C=CCC=C1
Reaction energy: +2.8 ± 0.7 kcal/mol
Barrier: 41.8 ± 0.8 kcal/mol

Reactant: C#N.CC(=O)/C=C/C=O
Product: CC(=O)C1C=COC=N1
Reaction energy: -14.9 ± 0.7 kcal/mol
Barrier: 28.9 ± 0.6 kcal/mol

Reactant: C#N.CC(=O)/C=C/C=O
Product: CC1=CC(C=O)N=CO1
Reaction energy: -13.4 ± 0.7 kcal/mol
Barrier: 30.5 ± 0.6 kcal/mol

Reactant: C#N.CC(=O)/C=C/C=O
Product: C/C(O)=C/C(C#N)C=O
Reaction energy: -14.0 ± 0.6 kcal/mol
Barrier: 36.3 ± 0.6 kcal/mol

Reactant: C#N.CC(=O)/C=C/C=O
Product: C=C(/C=C/C=O)OC=N
Reaction energy: +1.7 ± 0.6 kcal/mol
Barrier: 41.2 ± 0.7 kcal/mol

Reactant: C#N.CC(=O)/C=C/C=O
Product: CC(=O)C(C=N)C=C=O
Reaction energy: -5.1 ± 0.6 kcal/mol
Barrier: 46.5 ± 0.6 kcal/mol

Reactant: C#N.CC(=O)/C=C/C=O
Product: C=NC(C=C=O)C(C)=O
Reaction energy: +1.3 ± 0.7 kcal/mol
Barrier: 49.9 ± 0.7 kcal/mol

Reactant: C#N.CC(=O)/C=C/C=O
Product: CC(=C=CC=O)OC=N
Reaction energy: +16.7 ± 0.6 kcal/mol
Barrier: 50.1 ± 0.6 kcal/mol

Reactant: C#N.CC(=O)/C=C/C=O
Product: CC(=O)C=C=COC=N
Reaction energy: +13.3 ± 0.6 kcal/mol
Barrier: 50.4 ± 0.6 kcal/mol

Reactant: C#N.CC(=O)/C=C/C=O
Product: C/C(=C/CC=O)OC#N
Reaction energy: +3.6 ± 0.6 kcal/mol
Barrier: 58.6 ± 0.6 kcal/mol

Reactant: BC.NCOC(F)(F)F
Product: CBOC(F)(F)F.CN
Reaction energy: -43.6 ± 0.6 kcal/mol
Barrier: 5.6 ± 0.6 kcal/mol

Reactant: BC.NCOC(F)(F)F
Product: CBF.CN.O=C(F)F
Reaction energy: -37.5 ± 0.6 kcal/mol
Barrier: 20.1 ± 0.6 kcal/mol

Reactant: C#[N+][O-].COc1ccc(CN)cc1
Product: COc1ccc(CN/C=N\O)cc1
Reaction energy: -34.1 ± 0.9 kcal/mol
Barrier: 15.1 ± 0.9 kcal/mol

Reactant: N#CC/C=C\C=O.P
Product: N#CC/C=C\C(O)P
Reaction energy: -10.3 ± 0.6 kcal/mol
Barrier: 43.4 ± 0.6 kcal/mol

Reactant: N#CC/C=C\C=O.P
Product: N#CCC(P)CC=O
Reaction energy: -25.9 ± 0.6 kcal/mol
Barrier: 50.0 ± 0.6 kcal/mol

Reactant: N#CC/C=C\C=O.P
Product: N=C(P)C/C=C\C=O
Reaction energy: -6.2 ± 0.6 kcal/mol
Barrier: 54.9 ± 0.6 kcal/mol

Reactant: N#CC/C=C\C=O.P
Product: C=CCC=O.[C-]#[N+]P
Reaction energy: +15.9 ± 0.6 kcal/mol
Barrier: 58.6 ± 2.1 kcal/mol

Reactant: C=C=C(C)C#CCl
Product: C#CC(C)=C=CCl
Reaction energy: -3.9 ± 0.5 kcal/mol
Barrier: 61.8 ± 0.5 kcal/mol

Reactant: C=C=C(C)C#CCl
Product: C=CC(=C)C#CCl
Reaction energy: -13.7 ± 0.5 kcal/mol
Barrier: 69.4 ± 0.5 kcal/mol

Reactant: CO.O=C/C=C\Cc1ccccc1
Product: COC(CC=O)Cc1ccccc1
Reaction energy: -17.2 ± 0.5 kcal/mol
Barrier: 42.4 ± 0.5 kcal/mol

Reactant: CN(C)C.CO/C=C/C=O
Product: COC(/C=C\O)CN(C)C
Reaction energy: -6.7 ± 0.7 kcal/mol
Barrier: 50.8 ± 0.7 kcal/mol

Reactant: CN(C)C.CO/C=C/C=O
Product: C=[N+](C)C.COC/C=C\[O-]
Reaction energy: +39.2 ± 0.7 kcal/mol
Barrier: 51.4 ± 0.7 kcal/mol

Reactant: CN(C)C.CO/C=C/C=O
Product: CO[C@H]([C@H](C)C=O)N(C)C
Reaction energy: -19.4 ± 0.7 kcal/mol
Barrier: 69.6 ± 0.7 kcal/mol

Reactant: CC(O)P(C)N
Product: C=PC(C)O.N
Reaction energy: +34.3 ± 0.4 kcal/mol
Barrier: 64.3 ± 0.4 kcal/mol

Reactant: CC(O)P(C)N
Product: C/P=C(\C)O.N
Reaction energy: +24.7 ± 0.4 kcal/mol
Barrier: 69.8 ± 0.4 kcal/mol

Reactant: CC(O)P(C)N
Product: C=CP(C)N.O
Reaction energy: +13.8 ± 0.4 kcal/mol
Barrier: 70.7 ± 0.4 kcal/mol

Reactant: CC(O)P(C)N
Product: C=[PH](N)C(C)O
Reaction energy: +31.1 ± 0.4 kcal/mol
Barrier: 72.4 ± 0.4 kcal/mol

Reactant: CC(O)P(C)N
Product: C.CP(N)C=O
Reaction energy: +12.6 ± 0.4 kcal/mol
Barrier: 89.6 ± 0.5 kcal/mol